Computed barriers and reaction energies (gas phase, electronic energies; products in contact)

CCC(C=[CH2:1])=C1[CH2:2][CH2:3]1>>CCC1=C[CH2:1][CH2:3]C1=[CH2:2]
broken C2–C3; formed C1–C3
activation energy 42.1 ± 2.0 kcal/mol, ΔE -36.2 ± 0.3 kcal/mol

CCC(C=[CH2:1])=[C:2]1CC1>>CCC1=C[CH2:1][C:2]12CC2
formed C1–C2
activation energy 44.1 ± 0.3 kcal/mol, ΔE 1.3 ± 0.3 kcal/mol

CCC(C=[CH2:1])=C1C[CH2:2]1>>CC/C(=C/[CH3:1])C1=[CH:2]C1
broken C2–H3; formed C1–H3
activation energy 50.2 ± 0.4 kcal/mol, ΔE 12.9 ± 0.3 kcal/mol

C=CC(CC)=[C:1]1[CH2:2][CH2:3]1>>C=C/C(CC)=[CH:1]\[CH:3]=[CH2:2]
broken C1–C2, C3–H4; formed C1–H4
activation energy 77.4 ± 0.3 kcal/mol, ΔE -18.5 ± 0.3 kcal/mol

CCC(C=[CH2:1])=C1C[CH2:2]1>>CC/C(=C\[CH3:1])C1=[CH:2]C1
broken C2–H3; formed C1–H3
activation energy 81.3 ± 0.3 kcal/mol, ΔE 12.1 ± 0.3 kcal/mol

* * *

N#C[CH2:1]C([O-])=[O:2]>>N#C/[CH:1]=C(\[O-])[OH:2]
broken C1–H3; formed O2–H3
activation energy 42.0 ± 0.4 kcal/mol, ΔE 7.6 ± 0.4 kcal/mol

N#[C:3][CH2:1]C(=O)[O-:2]>>N#[C-:3].O=C1[CH2:1][O:2]1
broken C1–C3; formed C1–O2
activation energy 62.2 ± 0.4 kcal/mol, ΔE 61.8 ± 0.4 kcal/mol

O=C([O-])[CH2:1][C:2]#[N:3]>>O=C([O-])[CH2:1][N+:3]#[C-:2]
broken C1–C2; formed C1–N3
activation energy 62.7 ± 0.5 kcal/mol, ΔE 23.4 ± 0.4 kcal/mol

N#[C:4][CH2:1][C:2](=O)[O-:3]>>N#[C:4][O-:3].O=[C:2]=[CH2:1]
broken C1–C4, C2–O3; formed O3–C4
activation energy 63.2 ± 0.4 kcal/mol, ΔE 27.9 ± 0.4 kcal/mol